Calculated reactions (gas phase, no zero-point energy; closed-shell steps only; machine-learned potential, ±0.9 kcal/mol)

Reactions of CC(=O)OC1=[NH+]C(=O)C(C2CO2)=C1
→ CC(=O)OC1=C/C(=C2/CO2)C(O)=[NH+]1: activation energy 58.6 kcal/mol  ([1,7] hydrogen shift)
→ CC#[O+].O=C1N=C(O)C=C1C1CO1: activation energy 73.1 kcal/mol